Computed activation energies (electronic energies, gas phase; relative to separate molecules; closed-shell steps only)

product, barrier (kJ/mol)

Start: C=C/C(C#CN)=C\C
C/C=C1/C(=C=N)C1C	236 ± 2
C=CC(=C=C=N)CC	276 ± 2  ([1,5] hydrogen shift)
C=C/C(C=C=N)=C\C	311 ± 2
C#C.CC=C=C=CN	330 ± 2  (loss of acetylene)

Start: C/C=N/CC(C)=C(C)C
C=CNCC(C)=C(C)C	284 ± 3  ([1,3] hydrogen shift)

Start: CC[C@@H]([C@H](N)S)[C@@H](O)S
CC[C@@H]([C@H]([NH3+])[S-])[C@@H](O)S	131 ± 3  ([1,3] hydrogen shift)
CC[C@@H](C=N)[C@@H](O)S.S	174 ± 3  (loss of hydrogen sulfide)
CC[C@H](C=S)[C@H](N)S.O	188 ± 3  (loss of water)
CC/C(=C\N)C(O)S.S	199 ± 3  (loss of hydrogen sulfide)
CC[C@H](C=O)[C@H](N)S.S	220 ± 3  (loss of hydrogen sulfide)
CC/C(=C/S)C(N)S.O	297 ± 3  (loss of water)

Start: C[C@@H]1[C@H]2C=C(N)[C@@]12C
CC1=C(N)C=CC1C	117 ± 9  (ring opening)
CCC1(C)C=CC1=N	224 ± 2
C=CC1(C)CC=C1N	316 ± 2

Start: CC(C)O/N=C(\S)CO
C=CC.O=NC(S)CO	265 ± 3  (loss of propene)
CC(C)ON/C(S)=C/O	275 ± 3  ([1,3] hydrogen shift)

Start: C=CC(C)O/C(C)=C\CC
C/C=C/CC(CC)C(C)=O	119 ± 2  ([3,3] sigmatropic shift)

Start: CCC1=C(C)SC(C)O1
C=CO/C(CC)=C(/C)S	207 ± 3
C=COC(CC)C(C)=S	300 ± 9
C=CSC(C)C(=O)CC	305 ± 3

Start: C=C/C(C)=N/C(O)O
C=C/C(C)=N/C=O.O	182 ± 2  (loss of water)

Start: CCC1CC1.OCOC(O)Cl
CCC1CC1.O.OCO[C]Cl	385 ± 3  (loss of water)

Start: CC(=C=O)C1(N)CCN1
CC#CO.NC1=NCC1	155 ± 3
C/C(C=O)=C(\N)CC=N	174 ± 3
CC(=C=O)C(=N)CCN	179 ± 3
CC=C=O.N=C1CCN1	208 ± 3
C=C.CC(=C=O)C(=N)N	229 ± 9  (retro-[2+2] cycloaddition)
CC(=C=O)C1=NCC1.N	260 ± 3  (loss of ammonia)
CC1=C(O)NC12CCN2	274 ± 3

Start: CCNPCBr.O=CP12=NC1C2
C=CN=P(C=O)=[PH](CBr)NCC	91 ± 4
CCNP(CBr)N1CCP1C=O	180 ± 4

Start: C=C1N[C@@H]1[C@H](C)Cl
C=CC1NC1=C.Cl	219 ± 2  (loss of hydrogen chloride)
C=[C-]/[NH+]=C\C(C)Cl	222 ± 2  (ring opening)
C=C=NCC(C)Cl	238 ± 2
C=C/N=C\C(C)Cl	288 ± 2